Calculated relative energies of isomers, kcal/mol (gas phase, no zero-point energy; best shapes found; ±0.6 kcal/mol)

isomer,energy
N/C=C(\CC=O)SCF,0.0
N=CC(CC=O)SCF,3.3
N=C[C@]1(SCF)C[C@@H]1O,17.2

---

isomer,energy
CC(=O)NC[Si](C)(C)C,0.0
CC1(O)C[Si](C)(C)CN1,12.3
C/C(O)=N\C[Si](C)(C)C,13.7
CC(=N)OC[Si](C)(C)C,17.2

---

isomer,energy
N=C1CNC(=S)O1,0.0
S=C1NCC=NO1,42.8
SC1=NCC=NO1,48.4
O=NCCN=C=S,60.4
O=NC1CNC1=S,72.4
C=CN1OC(=N)S1,79.5

---

isomer,energy
C=C(Cl)C(=C=O)C(=O)F,0.0
O=C(F)C1=C(Cl)CC1=O,6.8
O=C1OC2(F)CC(Cl)=C12,51.5
O=C1C2=C(F)OCC12Cl,65.1